Calculated relative energies of isomers, kcal/mol (gas phase, electronic energies; best shapes found; from a machine-learned potential, ±0.6 kcal/mol)

CC1SC(=O)C=C1Cl  0.0
C/C(C=S)=C\C(=O)Cl  22.2
C[C@@]1(C=C=O)S[C@@H]1Cl  33.0
CC(Cl)(C=S)C=C=O  34.9
C[C@@]1(Cl)C(=S)[C@@H]1C=O  51.2
C#COS/C=C(\C)Cl  85.2